Isomers, calculated energies in kcal/mol (electronic energies, gas phase; best shapes found; ±0.6 kcal/mol)

CC1(C)NCCC1S  0.0
CC(C)=NCCCS  9.4
C=NC(C)(C)C(C)S  13.5
CCNC(C)(C)C=S  15.8
CC(C)NCCC=S  18.1
CC1(C)[NH2+]C[CH-]C1S  65.6